Easiest reactions found, calculated (electronic energies, gas phase; relative to the pair in contact; products in contact)

From CC#[O+].O/C=C\c1ccc(Cl)cc1
  CC(=O)C1C=C(Cl)C=C/C1=C/C=[OH+]   ΔE -0.11 ± 0.04 eV; barrier 0.05 ± 0.04 eV  (addition)

From CC#[O+].O/C=C\CCl
  C=CC=[OH+].CC(=O)Cl   ΔE -0.63 ± 0.02 eV; barrier 0.11 ± 0.02 eV  (halogen transfer)

From C=C(C)/C=C/O.CC#[O+]
  C=C(C)/C=C/[O+]=C(/C)O   ΔE -1.00 ± 0.02 eV; barrier 1.07 ± 0.02 eV
  C=C(C)/C=C/OC(C)=[OH+]   ΔE -1.01 ± 0.02 eV; barrier 1.28 ± 0.02 eV  (addition)
  C=C(C)C(C=O)/[O+]=C/C   ΔE -0.28 ± 0.02 eV; barrier 1.53 ± 0.02 eV  (addition)

From CC#[O+].O/C=C\c1ccncc1
  C=C=O.[OH+]=CCc1ccncc1   ΔE 0.78 ± 0.04 eV; barrier 1.14 ± 0.04 eV  (hydrogen transfer between molecules)
  CC(=[OH+])O/C=C\c1ccncc1   ΔE -0.56 ± 0.04 eV; barrier 1.51 ± 0.04 eV  (addition)